Calculated reaction energies (electronic energies, gas phase; products apart; closed-shell steps only; ±0.7 kcal/mol)

{
  "reactant": "CC/N=C(/C(=O)Cl)C(C)O",
  "reactions_kcal_mol": [
    {
      "product": "CC/N=C1\\[C@H](C)O[C@@]1(O)Cl",
      "reaction_energy": 15.8
    },
    {
      "product": "C/C=N/C(=C/C)C(=O)Cl.O",
      "reaction_energy": 8.2,
      "type": "loss of water"
    },
    {
      "product": "C/C=C(\\N=C\\C)C(=O)Cl.O",
      "reaction_energy": 4.7,
      "type": "loss of water"
    },
    {
      "product": "CC=O.CCN=C=C(O)Cl",
      "reaction_energy": 47.3,
      "type": "loss of acetaldehyde"
    },
    {
      "product": "CCN[C@]1(C(=O)Cl)O[C@@H]1C",
      "reaction_energy": 10.8
    },
    {
      "product": "C.C/C=N/C(=C\\O)C(=O)Cl",
      "reaction_energy": 3.4,
      "type": "loss of methane"
    },
    {
      "product": "CC/N=C/C(=O)Cl.CC=O",
      "reaction_energy": 14.3,
      "type": "loss of acetaldehyde"
    },
    {
      "product": "C.CC/N=C(\\C=O)C(=O)Cl",
      "reaction_energy": 16.4,
      "type": "loss of methane"
    }
  ]
}


{
  "reactant": "C[C@H]1CO[C@]1(C)[C@H](C)O",
  "reactions_kcal_mol": [
    {
      "product": "C/C=C(\\C)C(C)O.C=O",
      "reaction_energy": 15.9,
      "type": "retro-[2+2] cycloaddition"
    },
    {
      "product": "C.C[C@H]1CO[C@]1(C)C=O",
      "reaction_energy": 15.3,
      "type": "loss of methane"
    }
  ]
}


{
  "reactant": "C[O+]([BH2-]O)CC1CCC1",
  "reactions_kcal_mol": [
    {
      "product": "C.OBOCC1CCC1",
      "reaction_energy": -49.7,
      "type": "loss of methane"
    }
  ]
}